Calculated relative energies of isomers, kcal/mol (gas phase, no zero-point energy; best shapes found; machine-learned potential, ±0.6 kcal/mol)

| isomer | energy |
|---|---|
| CN(C=O)SC(=O)O | 0.0 |
| CN(C=O)OC(=O)S | 37.0 |
| CN(C=O)OC(O)=S | 45.6 |

| isomer | energy |
|---|---|
| N=C/C(C=C(O)O)=C\F | 0.0 |
| NC1OC(O)=C/C1=C/F | 0.2 |
| N/C=C1\[C@H](F)[C@H]1C(=O)O | 7.1 |
| NC(O)/C(C=C=O)=C\F | 10.5 |

| isomer | energy |
|---|---|
| O=CC1CC(=O)S1 | 0.0 |
| O=C/C=C/C(O)=S | 5.5 |
| O=C/C=C/C(=O)S | 5.8 |
| O=CCC1SC1=O | 14.7 |
| O=CC=C=C(O)S | 37.7 |

| isomer | energy |
|---|---|
| N#CC1=CNCC=C1Cl | 0.0 |
| N#CC1CN=CC=C1Cl | 3.9 |
| N#CC1C=NCC=C1Cl | 5.9 |
| N#CC1=C(Cl)C2CN2C1 | 21.6 |
| C=[N+]1[CH-]C(Cl)=C(C#N)C1 | 32.2 |

| isomer | energy |
|---|---|
| C=C1CC(=S)[SiH]1C | 0.0 |
| CC1CC2=[Si](C1)S2 | 5.9 |
| C=CCC1=[Si](C)S1 | 14.3 |
| C=CC[Si](C)=C=S | 18.0 |
| C=C[C@H]1C(=S)[Si@@H]1C | 20.2 |

| isomer | energy |
|---|---|
| CC1=C2N[SiH2]C(=O)C2CO1 | 0.0 |
| C=C1OC[C@H]([C@H]2O[SiH2]2)C1=N | 23.6 |
| C=C1OCC(C(=O)[SiH3])C1=N | 26.3 |
| NC1=C2C[SiH2]C(=O)C1CO2 | 30.2 |
| C=C(C#N)OCCC(=O)[SiH3] | 32.2 |

| isomer | energy |
|---|---|
| C=C(F)/N=C/C(C)(C)C | 0.0 |
| CC(C)(C)/C=N/C=C\F | 7.0 |
| CC(C)(C)[C@H]1N=C[C@H]1F | 14.4 |
| CC1(C)CC1/N=C/CF | 14.9 |
| CC(C)(C)/C=[NH+]/[C-]=C\F | 54.4 |

| isomer | energy |
|---|---|
| O=C1CCC1=C=CCF | 0.0 |
| CCC(=C=O)C#CCF | 2.0 |
| OC1=C(C#CCF)CC1 | 10.2 |
| OC1CCC1=C=C=CF | 25.9 |
| O[C@]12C[C@@H]1C2=C=CCF | 47.8 |

| isomer | energy |
|---|---|
| Cc1n([S-])cc[n+]1N | 0.0 |
| CC1=NSC=CN1N | 5.8 |
| CC12NSC=CN1N2 | 21.4 |
| CC1=NSCC=[N+]1[NH-] | 26.7 |

| isomer | energy |
|---|---|
| CCC1(Cl)CCOC1=O | 0.0 |
| CCC1(CCl)COC1=O | 14.8 |
| CCOCC(=C=O)CCl | 41.3 |